Calculated reactions, lowest barriers found (gas phase, electronic energies; relative to separate molecules; products apart, ions in contact; closed-shell steps only; from a machine-learned potential)

**C=C(CO)[C@H](O)[C@H](Br)[SiH2]C**
- C=C(CO[SiH2]C)C(O)CBr: ΔE -25.4 ± 0.7 kcal/mol, Ea = 48.8 ± 0.7 kcal/mol
- C[Si@H]1[C@@H](Br)[C@@H](O)[C@]1(C)CO: ΔE -8.0 ± 0.7 kcal/mol, Ea = 60.2 ± 0.7 kcal/mol
- C[SiH2][C@@H](Br)[C@H]1O[C@]1(C)CO: ΔE 4.1 ± 0.7 kcal/mol, Ea = 61.3 ± 0.7 kcal/mol
- C/C(=C\O)CO.C/[SiH]=C\Br: ΔE 41.1 ± 0.7 kcal/mol, Ea = 67.8 ± 0.7 kcal/mol
- C=C(C)[C@H](O)[C@H](Br)[Si@H](C)O: ΔE -48.8 ± 0.7 kcal/mol, Ea = 81.2 ± 0.7 kcal/mol
- C=C(C=O)CO.C[SiH2]CBr: ΔE 9.9 ± 0.7 kcal/mol, Ea = 84.2 ± 0.7 kcal/mol
- C=CCO.C[SiH2]C(Br)C=O: ΔE 15.7 ± 0.7 kcal/mol, Ea = 88.9 ± 0.7 kcal/mol
- C=C[C@H](O)[C@H](Br)[SiH2]C.C=O: ΔE 19.6 ± 0.7 kcal/mol, Ea = 94.3 ± 0.7 kcal/mol  (loss of formaldehyde)

---

**C=CC1CS1.O=CO**
- C[C@H](OC=O)[C@H]1CS1: ΔE -17.6 ± 0.6 kcal/mol, Ea = 32.2 ± 0.6 kcal/mol  (addition)
- O=COCCC1CS1: ΔE -15.3 ± 0.6 kcal/mol, Ea = 39.1 ± 0.6 kcal/mol  (addition)
- OC(O)C/C=C1\CS1: ΔE 4.2 ± 0.6 kcal/mol, Ea = 47.9 ± 0.6 kcal/mol  (addition)

---

**CN(C)C.FC(F)C1CS1**
- C=C([S-])C(F)F.C[NH+](C)C: ΔE -1.6 ± 0.7 kcal/mol, Ea = 50.7 ± 2.1 kcal/mol

---

**CBC.c1ccc(CC2CS2)cc1**
- CB(C)C1(CC2CS2)C=CCC=C1: ΔE 3.9 ± 0.9 kcal/mol, Ea = 43.5 ± 0.9 kcal/mol  (addition)

---

**CC[C@](O)(CN)[C@@H](C)C=O**
- CC[C@]1(O)CN[C@@H](O)[C@@H]1C: ΔE -6.6 ± 0.7 kcal/mol, Ea = 27.5 ± 0.7 kcal/mol
- CC[C@]1(O)CN[C@H](O)[C@@H]1C: ΔE -3.8 ± 0.7 kcal/mol, Ea = 32.9 ± 0.7 kcal/mol
- C/C=C/O.CCC(=O)CN: ΔE 20.3 ± 0.7 kcal/mol, Ea = 35.1 ± 0.7 kcal/mol
- CC[C@@]1(CN)O[C@@H](O)[C@@H]1C: ΔE 10.0 ± 0.7 kcal/mol, Ea = 52.7 ± 0.7 kcal/mol
- C/C=C(\CN)C(C)C=O.O: ΔE 16.8 ± 0.7 kcal/mol, Ea = 72.7 ± 0.7 kcal/mol  (loss of water)
- CCC(O)(CN)/C(C)=C/O: ΔE 8.8 ± 0.7 kcal/mol, Ea = 75.5 ± 0.7 kcal/mol  ([1,3] hydrogen shift)
- CCC(=O)CN.CCC=O: ΔE 11.6 ± 0.7 kcal/mol, Ea = 83.7 ± 0.7 kcal/mol
- CC.CC(C=O)C(=O)CN: ΔE 12.9 ± 0.7 kcal/mol, Ea = 88.7 ± 0.7 kcal/mol  (loss of ethane)

---

**N[C@H]1C[C@@H]2[C@H](P)[C@]12O**
- N[C@H]1CC[C@H](P)C1=O: ΔE -42.2 ± 0.6 kcal/mol, Ea = 64.9 ± 0.6 kcal/mol